Computed reactant, transition state and product (gas phase, electronic energies; ±0.8 kcal/mol)

C/N=C1\C=C(C)CC(C)(N)N1 → C/N=C(N)\C=C(\C)CC(C)=N

Reactant (Å):
C -2.60 -1.24 -2.18
N -1.58 -1.74 -1.27
C -0.92 -0.89 -0.57
C -1.03 0.57 -0.62
C -0.28 1.37 0.15
C -0.40 2.86 0.12
C 0.73 0.79 1.10
C 1.19 -0.60 0.66
C 1.95 -1.30 1.77
N 2.10 -0.44 -0.48
N -0.02 -1.38 0.38
H -3.35 -0.63 -1.67
H -3.10 -2.09 -2.63
H -2.17 -0.64 -2.99
H -1.75 0.99 -1.31
H 0.54 3.31 -0.20
H -1.19 3.19 -0.55
H -0.61 3.24 1.13
H 1.60 1.44 1.17
H 0.28 0.72 2.09
H 1.30 -1.44 2.63
H 2.28 -2.28 1.43
H 2.82 -0.72 2.04
H 2.40 -1.35 -0.80
H 1.61 0.00 -1.25
H 0.14 -2.37 0.24

Transition state (Å), 64 kcal/mol above it:
C -3.04 -1.21 -1.54
N -1.74 -1.69 -1.10
C -0.87 -0.81 -0.79
C -0.96 0.64 -0.83
C -0.18 1.40 -0.04
C -0.22 2.89 -0.09
C 0.72 0.77 0.98
C 1.46 -0.48 0.49
C 1.86 -1.37 1.66
N 2.42 -0.21 -0.50
N 0.43 -1.31 -0.43
H -3.48 -0.51 -0.83
H -3.70 -2.06 -1.66
H -2.96 -0.71 -2.51
H -1.68 1.09 -1.50
H 0.76 3.26 -0.40
H -0.97 3.26 -0.78
H -0.41 3.30 0.90
H 1.49 1.47 1.29
H 0.11 0.54 1.86
H 1.01 -1.65 2.28
H 2.34 -2.28 1.29
H 2.58 -0.83 2.27
H 3.28 -0.71 -0.29
H 1.28 -1.08 -1.15
H 0.37 -2.30 -0.21

Product (Å), at 14 kcal/mol:
C -3.60 -0.61 -1.35
N -2.50 -1.55 -1.25
C -1.33 -1.08 -1.02
C -0.97 0.36 -0.97
C -0.12 0.94 -0.11
C 0.22 2.39 -0.24
C 0.55 0.23 1.03
C 1.98 -0.17 0.77
C 2.79 -0.49 1.99
N 2.40 -0.25 -0.43
N -0.28 -1.96 -0.82
H -3.48 0.29 -0.75
H -4.52 -1.11 -1.04
H -3.74 -0.31 -2.39
H -1.44 0.97 -1.72
H 1.29 2.51 -0.41
H -0.31 2.86 -1.07
H -0.02 2.93 0.68
H 0.53 0.88 1.91
H 0.01 -0.68 1.29
H 2.28 -1.23 2.60
H 3.78 -0.86 1.73
H 2.91 0.41 2.61
H 3.37 -0.56 -0.44
H 0.63 -1.62 -1.11
H -0.50 -2.90 -1.10

Bond lengths, start to saddle to product (Å; atoms in order): C8–N11 1.46, 1.61, 3.29; N10–H25 1.01, 1.57, 2.34; N11–H25 2.68, 1.14, 1.01